Loss of hydrogen, calculated (gas phase, electronic energies; products apart; closed-shell steps only; ±0.4 kcal/mol)

reaction energy in kcal/mol
COC[SiH2]SC | CS[SiH]1COC1.[H][H] | 30.3
CC(O)=C=N | CC(=O)C#N.[H][H] | -2.6
CCBOC | CCB1CO1.[H][H] | 41.7
N/C=C(\N)C(O)O | N=CC(=N)C(O)O.[H][H] | 31.1
CB[SiH](CO)C(C)=O | CB[Si]1(C(C)=O)CO1.[H][H] | 21.6